Computed barriers for different R in [R]CC(C)O (loss of water) (gas phase, no zero-point energy; products apart; closed-shell steps only; lowest routes found; from a machine-learned potential)

R = phosphonooxy: CC(O)COP(=O)(O)O → C=CCOP(=O)(O)O.O

barrier, reaction energy (kcal/mol)
sulfooxy: 74.9 ± 0.6, 17.8 ± 0.6
dimethoxyphosphoryloxy: 73.8 ± 0.8, 18.9 ± 0.8
phosphono: 70.0 ± 0.6, 18.0 ± 0.6
phosphonooxy: 77.0 ± 0.6, 21.3 ± 0.6
methylsulfonyloxy: 75.1 ± 0.6, 18.3 ± 0.6
nitrosooxy: 72.4 ± 0.5, 16.9 ± 0.5
dimethylphosphoryl: 74.1 ± 0.6, 18.8 ± 0.6
peroxycarboxy: 72.7 ± 0.3, 17.2 ± 0.3